Loss of formic acid, calculated barrier (gas phase, no zero-point energy; closed-shell steps only; from a machine-learned potential)

barrier in kcal/mol
CC(CC=O)OC=O | C/C=C/C=O.O=CO | 45.2 ± 0.3
C=C(O)NCOC=O | C=NC(=C)O.O=CO | 26.9 ± 0.6
C=C[C@]1(C)[C@H](O)OCCN1C | CC1=CCCCN1C.O=CO | 84.9 ± 2.1
CC(CC=O)OC=O | C=CCC=O.O=CO | 53.6 ± 0.3
CN(C(O)O)C1CN1 | CNC1CN1.O=CO | 35.8 ± 0.6